Easiest reactions found, calculated (gas phase, electronic energies; reactants and products apart; closed-shell steps only; machine-learned potential)

C=C(C)CC(N)=C=O

| product | barrier (kJ/mol) | reaction energy (kJ/mol) | kind |
|---|---|---|---|
| C=C(C)COC#CN | 230 ± 2 | 157 ± 2 | [3,3] sigmatropic shift |
| CC1CC(=N)C(=O)C1 | 267 ± 9 | -136 ± 2 |  |

CP(C)C.CS(=O)CC=C=O

| product | barrier (kJ/mol) | reaction energy (kJ/mol) | kind |
|---|---|---|---|
| CS(=O)CC#CO[PH](C)(C)C | 123 ± 3 | 103 ± 3 | addition |

S=CCC1=CCO1

| product | barrier (kJ/mol) | reaction energy (kJ/mol) | kind |
|---|---|---|---|
| C=CC(=O)CC=S | 114 ± 2 | -111 ± 2 | ring opening |
| S[C@H]1C[C@@]12C=CO2 | 223 ± 2 | 50 ± 2 |  |
| S/C=C/C1=CCO1 | 232 ± 2 | -17 ± 2 | [1,3] hydrogen shift |
| C1=C[C@H]2OC[C@H]2S1 | 240 ± 2 | -93 ± 2 |  |
| C#CCC=S.C=O | 318 ± 2 | 94 ± 2 | retro-[2+2] cycloaddition |